Calculated reaction energies (gas phase, electronic energies; closed-shell steps only; from a machine-learned potential, ±3 kJ/mol)

Start: C=C(CO)[C@@]1(F)O[C@@H]1C
→ C=C(CO)C(=O)C(C)F: ΔE = -76 kJ/mol
→ C=CC(O)(F)C(=C)CO: ΔE = -46 kJ/mol
→ C=C(CO)C(C)C(=O)F: ΔE = -128 kJ/mol
→ CC(=O)/C(F)=C(\C)CO: ΔE = -80 kJ/mol
→ C=C(CO)C(F)C(C)=O: ΔE = -70 kJ/mol


Start: C[BH2-]O[S+](C)/C=C/C=O
→ CBO[S+](C)[CH-]CC=O: ΔE = -105 kJ/mol